Calculated reaction energies (gas phase, no zero-point energy; products apart, ions in contact; from a machine-learned potential)

Start: C#CCC/C([O-])=C/C(C)=O
  CC(=O)C1C=[C-]CCC1=O   energy change 86 ± 2 kJ/mol  (ring closure (ring of 6))
  [CH-]=C=CCC(=O)CC(C)=O   energy change 127 ± 2 kJ/mol  ([1,4] hydrogen shift)
  C#CCCC(=O)CC(=C)[O-]   energy change 80 ± 2 kJ/mol  ([1,3] hydrogen shift)
  CC(=O)C1CC1=O.[CH-]=C=C   energy change 313 ± 2 kJ/mol
  C#CC=C.CC(=O)/C=C\[O-]   energy change 109 ± 2 kJ/mol

---

Start: CCC[C@@](C)(Br)O[C@@H](C)OC
  Br.CC/C=C(/C)OC(C)OC   energy change 94 ± 3 kJ/mol  (loss of hydrogen bromide)

---

Start: CCC1=C(C)CC(Br)NN1
  CCC1=C(C)CC=[NH+]N1.[Br-]   energy change -18 ± 3 kJ/mol  (dissociation)
  C=C(C)C(=N)CC.N=CBr   energy change 32 ± 3 kJ/mol  (retro-[4+2] cycloaddition)
  C/C=C1\[NH2+]NC(Br)C[C-]1C   energy change 274 ± 3 kJ/mol  ([1,3] hydrogen shift)

---

Start: NC1(Br)C=C1N=O
  N/C(Br)=C\C#[N+][O-]   energy change -207 ± 2 kJ/mol  (ring opening)
  NC1=CC1(Br)N=O   energy change -67 ± 2 kJ/mol  ([1,3] shift of a group)